[3,3] sigmatropic shift, calculated (gas phase, electronic energies; from a machine-learned potential)

(barrier, reaction energy; kcal/mol)
O=C(F)SC1(F)C=C1O → OC1=C(F)C1OC(F)=S: 42.4 ± 0.6, +31.0 ± 0.6
O=C(F)SC1(F)C=C1O → OC1(OC(F)=S)C=C1F: 38.9 ± 0.7, +28.7 ± 0.6
[N-]=[N+]=CCc1cccs1 → C#[N+][N-]C1C=CSC1=C: 54.2 ± 0.6, +46.9 ± 0.6
C#CC(C)O/C=C\O → CC=C=CC(O)C=O: 32.8 ± 0.3, -20.8 ± 0.3
CC(=O)[C@]1(C)C=C[C@@H]1N=S → Cc1cccnsoc1C: 15.6 ± 2.1, -23.6 ± 2.1
C=C(Cl)[C@H](CC)[C@H](S)C=N → CC/C=C(\Cl)CN/C=C\S: 43.6 ± 0.7, +3.8 ± 0.7
C/C=C\N(C)O/C=C(/N)O → C/N=C\[C@H](C)[C@](N)(O)C=O: 20.7 ± 0.7, -49.5 ± 0.7
C#CCC1(OC)CC=N1 → C=C=CC1CC(OC)=N1: 36.6 ± 0.6, -11.9 ± 0.6
C=NC(N)C(O)=C=CC → CC(C#CO)C/N=C/N: 28.8 ± 0.6, -0.9 ± 0.6
C=C(Cl)CN(O)C#N → C=C(Cl)CN=C=NO: 37.9 ± 0.6, +9.0 ± 0.6